Calculated reaction path (gas phase, electronic energies; machine-learned potential, ±0.7 kcal/mol)

C=C(ON)C(C)/C(S)=N/C=N → C=C(ON)C(C)C(=S)/N=C\N ([1,5] hydrogen shift)

Reactant (Å):
C -0.85 0.38 2.65
C -0.19 -0.34 1.75
O -0.19 -1.71 1.94
N -0.04 -2.42 0.70
C 0.62 0.20 0.61
C 0.96 1.68 0.79
C -0.04 0.03 -0.74
S -1.81 0.20 -0.72
N 0.69 -0.13 -1.77
C 0.16 -0.26 -3.05
N -0.11 0.68 -3.86
H -1.42 -0.11 3.43
H -0.81 1.46 2.64
H -0.94 -2.86 0.56
H 0.60 -3.16 0.95
H 1.55 -0.37 0.55
H 1.47 1.85 1.74
H 1.62 2.00 -0.02
H 0.06 2.30 0.76
H -1.94 0.25 -2.05
H 0.05 -1.29 -3.38
H 0.07 1.58 -3.42

Transition state (Å), 27.6 kcal/mol above it:
C -0.69 0.55 2.72
C -0.21 -0.26 1.77
O -0.45 -1.61 1.94
N -0.20 -2.37 0.76
C 0.63 0.16 0.60
C 1.12 1.61 0.71
C -0.06 0.03 -0.74
S -1.76 0.11 -0.81
N 0.76 -0.16 -1.77
C 0.28 -0.23 -3.00
N -0.81 0.41 -3.47
H -1.28 0.15 3.52
H -0.49 1.61 2.70
H -1.12 -2.63 0.43
H 0.23 -3.21 1.13
H 1.50 -0.50 0.55
H 1.69 1.74 1.63
H 1.76 1.84 -0.14
H 0.28 2.30 0.71
H -1.56 0.04 -2.51
H 0.74 -0.97 -3.65
H -0.86 1.33 -3.03

Product (Å), at -10.5 kcal/mol:
C -0.46 0.37 2.96
C -0.21 -0.33 1.85
O -0.73 -1.61 1.82
N -0.28 -2.39 0.71
C 0.59 0.14 0.67
C 1.18 1.53 0.88
C -0.18 0.16 -0.64
S -1.84 0.33 -0.64
N 0.68 0.09 -1.70
C 0.29 0.15 -2.94
N -0.93 0.26 -3.45
H -1.03 -0.07 3.76
H -0.13 1.39 3.05
H -1.13 -2.57 0.18
H -0.02 -3.26 1.14
H 1.41 -0.56 0.51
H 1.81 1.55 1.77
H 1.79 1.80 0.02
H 0.39 2.28 1.00
H -1.72 0.32 -2.80
H 1.09 0.10 -3.68
H -1.06 0.28 -4.44

Changing bonds at start, saddle and product (Å; atoms numbered as listed): S8-H20 1.34, 1.71, 2.17; N11-H20 2.62, 1.27, 1.02


C[C@]1(C#N)CCO[C@@H]1O → CC(C#N)(C=O)CCO

Reactant (Å):
C 0.52 -1.70 -0.69
C 0.42 -0.25 -0.24
C 1.66 0.47 -0.53
N 2.65 1.02 -0.76
C 0.07 -0.07 1.25
C -0.47 1.36 1.29
O -0.95 1.65 -0.03
C -0.74 0.55 -0.87
O -1.86 -0.31 -0.89
H 0.72 -1.76 -1.75
H 1.33 -2.19 -0.15
H -0.41 -2.21 -0.48
H 0.93 -0.21 1.90
H -0.70 -0.79 1.50
H -1.29 1.48 2.00
H 0.31 2.08 1.53
H -0.52 0.93 -1.86
H -2.62 0.23 -1.13

Transition state (Å), 42.4 kcal/mol above it:
C 0.44 -1.75 -0.80
C -0.14 -0.60 0.01
C -1.26 -1.06 0.84
N -2.14 -1.39 1.51
C -0.59 0.60 -0.84
C -0.70 1.73 0.16
O 0.40 1.55 1.09
C 0.95 0.02 0.92
O 2.07 0.38 0.35
H 1.32 -1.38 -1.34
H -0.29 -2.11 -1.51
H 0.74 -2.57 -0.16
H -1.53 0.41 -1.35
H 0.19 0.80 -1.57
H -1.62 1.67 0.74
H -0.61 2.72 -0.28
H 0.97 -0.38 1.94
H 1.43 1.54 0.56

Product (Å), at +8.6 kcal/mol:
C 0.28 -1.81 -0.92
C -0.01 -0.65 0.05
C -1.12 -1.01 0.94
N -1.99 -1.30 1.65
C -0.36 0.62 -0.74
C -0.78 1.78 0.15
O 0.17 2.02 1.18
C 1.25 -0.40 0.88
O 2.30 -0.13 0.36
H 1.12 -1.53 -1.55
H -0.60 -2.00 -1.54
H 0.52 -2.72 -0.38
H -1.16 0.40 -1.45
H 0.53 0.89 -1.32
H -1.70 1.53 0.67
H -0.95 2.67 -0.45
H 1.16 -0.53 1.97
H 0.98 2.35 0.77

Bond lengths, start to saddle to product (Å; atoms in order): O7-C8 1.40, 1.64, 2.67; O9-H18 0.96, 1.34, 2.83; O7-H18 2.45, 1.16, 0.96